Isomers by computed energy, kJ/mol (gas phase, no zero-point energy; best shapes found; ±3 kJ/mol)

isomer,energy
CC(=O)C(CCl)/C(C)=C/C=N,0
C/C(=C\C=N)CC(=O)CCCl,5
C[C@]1(/C=C\N)CC(=O)[C@H]1CCl,28
C=C(O)C(CCl)C(C)=C=CN,111

isomer,energy
CC(CNB(F)F)[Si](C)(C)F,0
C[Si](C)(C)C/C=[NH+]/[B-](F)(F)F,71
C[Si](C)(C)C1C[NH+]1[B-](F)(F)F,148
C[Si](C)(C)C(F)CNB(F)F,196
C[Si](C)(C)C(CF)NB(F)F,197